Easiest reactions found, calculated (gas phase, electronic energies; products apart; closed-shell steps only; machine-learned potential)

{
 "reactant": "Cc1cccc(S)c1",
 "reactions_kcal_mol": [
  {
   "product": "CC1=CC=CC(=S)C1",
   "barrier": 63.6,
   "reaction_energy": 21.9,
   "error": 0.6,
   "type": "[1,3] hydrogen shift"
  },
  {
   "product": "CC1=CC(=S)CC=C1",
   "barrier": 63.7,
   "reaction_energy": 21.9,
   "error": 0.6,
   "type": "hydrogen shift"
  },
  {
   "product": "CC1=CC(=S)C=CC1",
   "barrier": 86.9,
   "reaction_energy": 18.5,
   "error": 0.6,
   "type": "[1,5] hydrogen shift"
  },
  {
   "product": "CC1=C=CC=C(S)C1",
   "barrier": 109.4,
   "reaction_energy": 73.6,
   "error": 0.6
  }
 ]
}

{
 "reactant": "OB(O)Cc1cccc(Br)c1",
 "reactions_kcal_mol": [
  {
   "product": "OB1CC2=CC=C[C@H](Br)[C@H]2O1",
   "barrier": 88.5,
   "reaction_energy": 28.3,
   "error": 0.8
  },
  {
   "product": "OB1CC2=CCC=C(Br)C2O1",
   "barrier": 95.6,
   "reaction_energy": 30.3,
   "error": 0.8
  },
  {
   "product": "OB1CC2=C[C@H](Br)C=C[C@H]2O1",
   "barrier": 97.6,
   "reaction_energy": 28.3,
   "error": 0.9
  },
  {
   "product": "OB(O)/C=C1/C=CCC(Br)=C1",
   "barrier": 101.2,
   "reaction_energy": 26.9,
   "error": 0.8,
   "type": "[1,5] hydrogen shift"
  }
 ]
}

{
 "reactant": "O=C(OO)c1cccc(C[N+](=O)[O-])c1",
 "reactions_kcal_mol": [
  {
   "product": "O=NOCc1cccc(C(=O)OO)c1",
   "barrier": 62.1,
   "reaction_energy": 2.1,
   "error": 1.0,
   "type": "[1,2] shift of a group"
  },
  {
   "product": "C=[N+]([O-])Oc1cccc(C(=O)OO)c1",
   "barrier": 89.2,
   "reaction_energy": 24.9,
   "error": 1.2,
   "type": "[1,3] shift of a group"
  }
 ]
}

{
 "reactant": "Cc1cccc(C2CO2)c1",
 "reactions_kcal_mol": [
  {
   "product": "Cc1cccc(CC=O)c1",
   "barrier": 53.0,
   "reaction_energy": -21.2,
   "error": 2.0
  },
  {
   "product": "CC(=O)c1cccc(C)c1",
   "barrier": 65.0,
   "reaction_energy": -29.9,
   "error": 2.0
  },
  {
   "product": "CC1=C/C(=C/C=O)CC=C1",
   "barrier": 80.2,
   "reaction_energy": 2.5,
   "error": 2.1
  },
  {
   "product": "CC1=CC2=CCOC1C=C2",
   "barrier": 90.7,
   "reaction_energy": 62.0,
   "error": 0.5,
   "type": "[1,5] shift of a group"
  },
  {
   "product": "CC1=CC2=COCC1C=C2",
   "barrier": 101.3,
   "reaction_energy": 61.1,
   "error": 0.5,
   "type": "[1,5] shift of a group"
  }
 ]
}

{
 "reactant": "COCc1cccc(CB(O)O)c1",
 "reactions_kcal_mol": [
  {
   "product": "COC[C@H]1C=CC=C2CB(O)O[C@@H]21",
   "barrier": 85.8,
   "reaction_energy": 27.9,
   "error": 0.9
  },
  {
   "product": "C.O=Cc1cccc(CB(O)O)c1",
   "barrier": 90.3,
   "reaction_energy": -0.7,
   "error": 2.2,
   "type": "loss of methane"
  }
 ]
}

{
 "reactant": "C=C(C)Cc1cccc(CCO)c1",
 "reactions_kcal_mol": [
  {
   "product": "C=C(C)Cc1cccc(C)c1.C=O",
   "barrier": 92.8,
   "reaction_energy": 19.7,
   "error": 0.5,
   "type": "loss of formaldehyde"
  }
 ]
}